Isomers, calculated energies in kJ/mol (gas phase, electronic energies; best shapes found; machine-learned potential, ±1.5 kJ/mol)

CC#CC(=O)C(=O)OC  0
COC(=O)C1=C(C)C1=O  21
C=C=C=C(O)C(=O)OC  41

CC(=O)C1(O)COC1=O  0
COC(=O)C(=O)C(C)=O  2
C=C(O)C(=O)C(=O)OC  13